Computed reactant, transition state and product (gas phase, electronic energies; ±3 kJ/mol)

CO/C=C/SC1(Br)N=NCN1 → Br.CO/C=C/Sc1nnc[nH]1 (loss of hydrogen bromide)

Start (Å)
C 1.48 -3.64 -1.46
O 1.25 -2.30 -1.87
C 1.28 -1.40 -0.87
C 0.93 -0.12 -1.06
S 1.12 1.00 0.26
C -0.58 1.35 0.72
Br -1.63 -0.34 1.06
N -1.36 2.02 -0.35
N -2.03 2.94 0.14
C -1.81 3.05 1.59
N -0.62 2.25 1.80
H 1.51 -4.24 -2.36
H 2.44 -3.72 -0.93
H 0.68 -3.99 -0.81
H 1.60 -1.76 0.10
H 0.58 0.23 -2.02
H -1.67 4.09 1.86
H -2.71 2.66 2.08
H -0.54 1.81 2.70

Saddle point (Å), 50 kJ/mol above the start
C 0.57 -3.35 -1.71
O 0.85 -1.98 -1.99
C 1.02 -1.21 -0.91
C 1.42 0.07 -1.04
S 1.69 0.98 0.43
C 0.19 1.75 0.64
Br -1.44 -0.46 2.24
N -0.82 1.84 -0.34
N -1.84 2.39 0.20
C -1.62 2.55 1.58
N -0.20 2.39 1.73
H 0.37 -3.82 -2.67
H 1.44 -3.82 -1.25
H -0.30 -3.44 -1.06
H 0.80 -1.64 0.06
H 1.62 0.53 -1.99
H -2.07 3.42 2.04
H -2.01 1.51 2.00
H 0.22 2.19 2.62

Product (Å), -102 kJ/mol from the start
C 0.57 -3.48 -1.23
O 0.94 -2.14 -1.57
C 1.09 -1.32 -0.53
C 1.30 -0.01 -0.70
S 1.62 0.98 0.71
C 0.10 1.83 0.86
Br -2.40 -1.42 0.03
N -1.11 1.41 0.56
N -2.01 2.41 0.86
C -1.31 3.40 1.35
N 0.02 3.09 1.37
H 0.52 -4.03 -2.16
H 1.32 -3.92 -0.58
H -0.40 -3.48 -0.74
H 1.03 -1.76 0.46
H 1.33 0.45 -1.68
H -1.71 4.33 1.70
H -1.76 -0.10 0.22
H 0.79 3.67 1.64

Bond lengths, start to saddle to product (Å; atoms in order): C6–Br7 2.02, 3.18, 4.18; C10–H18 1.10, 1.19, 3.70; Br7–H18 3.35, 2.06, 1.49


C=CCC(=O)N(Br)C(=C)C → C=CCC1(Br)N=C(C)CO1

Start (Å)
C -3.28 -1.60 1.20
C -2.60 -0.49 0.95
C -1.71 -0.31 -0.23
C -0.34 0.19 0.18
O 0.00 0.32 1.33
N 0.52 0.60 -0.83
Br 0.27 -0.06 -2.57
C 1.91 0.82 -0.51
C 2.39 2.05 -0.63
C 2.69 -0.38 -0.09
H -3.93 -1.68 2.06
H -3.20 -2.47 0.56
H -2.69 0.36 1.62
H -2.13 0.40 -0.94
H -1.60 -1.26 -0.77
H 1.75 2.86 -0.94
H 3.42 2.26 -0.40
H 3.73 -0.12 0.08
H 2.65 -1.15 -0.86
H 2.28 -0.80 0.83

Saddle point (Å), 156 kJ/mol above the start
C -2.89 -1.47 1.09
C -2.43 -0.25 0.88
C -1.85 0.21 -0.43
C -0.41 0.61 -0.23
O -0.13 1.59 0.48
N 0.58 -0.27 -0.69
Br 0.11 0.55 -2.95
C 1.77 0.15 -0.27
C 1.90 1.51 0.03
C 2.86 -0.86 -0.05
H -3.31 -1.76 2.04
H -2.87 -2.22 0.31
H -2.45 0.49 1.68
H -2.38 1.08 -0.80
H -1.89 -0.58 -1.17
H 1.56 2.25 -0.69
H 2.58 1.85 0.80
H 3.81 -0.53 -0.46
H 2.57 -1.79 -0.53
H 2.99 -1.04 1.02

Product (Å), -105 kJ/mol from the start
C -2.44 -1.39 1.11
C -2.07 -0.16 0.75
C -1.86 0.25 -0.67
C -0.40 0.58 -0.93
O 0.03 1.63 -0.14
N 0.50 -0.53 -0.76
Br -0.24 1.11 -2.87
C 1.52 -0.09 -0.14
C 1.39 1.38 0.17
C 2.71 -0.90 0.19
H -2.59 -1.66 2.14
H -2.60 -2.17 0.37
H -1.91 0.59 1.51
H -2.44 1.15 -0.91
H -2.15 -0.54 -1.36
H 2.05 1.98 -0.46
H 1.57 1.62 1.22
H 3.61 -0.47 -0.26
H 2.58 -1.92 -0.16
H 2.87 -0.91 1.27

Changing bonds at start, saddle and product (Å; atoms numbered as listed): N6–Br7 1.87, 2.45, 2.77; C4–Br7 2.82, 2.77, 2.01; O5–C9 3.54, 2.08, 1.42


O=C=C(Cl)C1CN1 → O=C1NCC=C1Cl ([1,3] shift of a group)

Start (Å)
O -2.39 0.81 1.79
C -1.85 0.32 0.88
C -1.26 -0.23 -0.16
Cl -2.23 -0.58 -1.56
C 0.19 -0.49 -0.19
C 1.14 0.58 -0.56
N 0.93 0.23 0.85
H 0.48 -1.51 -0.41
H 0.75 1.55 -0.84
H 2.07 0.29 -1.02
H 1.69 -0.35 1.18

Saddle point (Å), 125 kJ/mol above the start
O -1.81 0.80 1.73
C -1.17 0.35 0.83
C -1.20 -0.32 -0.37
Cl -2.52 -0.87 -1.30
C 0.20 -0.54 -0.64
C 1.06 0.62 -0.45
N 0.50 0.38 0.91
H 0.63 -1.52 -0.84
H 0.72 1.57 -0.84
H 2.13 0.48 -0.50
H 0.97 -0.34 1.44

Product (Å), -227 kJ/mol from the start
O -1.81 0.35 1.76
C -0.96 0.21 0.91
C -1.08 -0.46 -0.42
Cl -2.55 -1.15 -0.92
C 0.08 -0.41 -1.07
C 1.09 0.30 -0.23
N 0.34 0.63 0.96
H 0.29 -0.81 -2.05
H 1.47 1.19 -0.73
H 1.94 -0.34 -0.00
H 0.71 1.11 1.75

Changing bonds at start, saddle and product (Å; atoms numbered as listed): C5–N7 1.47, 1.83, 2.30; C2–N7 2.78, 1.67, 1.37